Calculated relative energies of isomers, kJ/mol (gas phase, electronic energies; best shapes found; ±2 kJ/mol)

isomer,energy
CC1=CC[SiH2]CN1,0
CC#CC[SiH2]CN,116
C/C=C1/C[SiH]1CN,148
CC#CC[SiH-]C[NH3+],332

isomer,energy
C[SiH2]c1ccncc1,0
C[Si@@H]1C2=CCN=C[C@@H]21,214
C[SiH2]C1C=C=CC=N1,300

isomer,energy
CC(F)(C=O)CCC(=O)O,0
CCC(F)(C=O)CC(=O)O,9
O=CC1(F)CCC(O)(O)C1,44

isomer,energy
C=N[Si]1(CC)CO1,0
CC/[Si](C=O)=N/C,122
CC[Si]1(CO)C=N1,123
[CH]O[SiH](CC)N=C,162
C=N/[Si](=C/C)CO,171